Isomers by computed energy, kJ/mol (gas phase, no zero-point energy; best shapes found; ±2 kJ/mol)

isomer,energy
CC1NCC(=O)O1,0
C/C=N/CC(=O)O,22
C=CNCC(=O)O,36
OC1(O)CC=NC1,56
C/C=[NH+]\C=C(/[O-])O,81
C/C=[NH+]\CC(=O)[O-],125
C=CNC=C(O)O,141

isomer,energy
CC1=C=C(C)C(F)=CO1,0
CC(=O)C1=CC(F)=C1C,19
C=C1O[C@H]2C1=C(C)[C@@H]2F,104
CC1=C2C(C)=C(F)C2O1,120
C[C@]12O[C@@H]3[C@]4(F)[C@]1(C)[C@]324,185

isomer,energy
CCC1=C(PF)CC1,0
CCC1=PC1(F)CC,68
CCC1(F)CCC1=P,71
C=C(F)PC(=C)CC,74
CC[C@]12CC[C@@]1(F)P2,92
CCC1=CCC1(F)P,100
CCC1(P)CC=C1F,102

isomer,energy
CC(C)=NCC(=O)O,0
C=C(C)NCC(=O)O,5
CC1=NCC(O)(O)C1,15
CC1COC(=O)CN1,18
C=C1CC(O)(O)CN1,52
CC(C)=[NH+]/C=C(\[O-])O,52
CC(C)=[NH+]CC(=O)[O-],78
C=C1COC(O)CN1,97
C=C(C)NC=C(O)O,106
C=C(C)N1CC1(O)O,168

isomer,energy
N#CC1=CNC(N)S1,0
N#C/C(=C/N)SC=N,33
N#C/C([S-])=C/NC=[NH2+],52

isomer,energy
N=CCO[SiH3],0
NC([SiH3])C=O,69
N=C([SiH3])CO,90
N/C([SiH3])=C/O,98